Computed reactions and their energies (gas phase, no zero-point energy; relative to separate molecules; products apart, ions in contact; closed-shell steps only; machine-learned potential)

reaction, reaction energy (kJ/mol)
CC#CC(C)C(N)N>>CC=C=CC.N=CN,56 ± 2
CC#CC(C)C(N)N>>CC#CC(C)C=N.N,60 ± 2
CC#CC(C)C(N)N>>C#CC.CC(N)C=N,104 ± 2
CCN[C@]1(O)CO[C@H]1O>>CCNC(O)(C=O)CO,-33 ± 3
CCN[C@]1(O)CO[C@H]1O>>C=O.CCN/C(O)=C/O,79 ± 3
CCN[C@]1(O)CO[C@H]1O>>CC/N=C1\COC1O.O,77 ± 3
CCN[C@]1(O)CO[C@H]1O>>CC/N=C1/COC1O.O,69 ± 3
NN1C=CC1O.O=C(O)N1C=NN1>>NN1C(O)=C[C@H]1O[C@@H](O)N1C=NN1,14 ± 4
C=NO[C@H]1[C@H](C)[C@@H]1[C@@H](C)O>>C[C@H]1[C@@H]2ONCO[C@H](C)[C@@H]12,65 ± 3
C=NO[C@H]1[C@H](C)[C@@H]1[C@@H](C)O>>CC1=C[C@H]1[C@@H](C)O.CN=O,216 ± 3
C=NO[C@H]1[C@H](C)[C@@H]1[C@@H](C)O>>C=NO[C@@H]1/C(=C/C)[C@H]1C.O,103 ± 3
C=NO[C@H]1[C@H](C)[C@@H]1[C@@H](C)O>>C=NO[C@@H]1C[C@H]1C.CC=O,66 ± 3
CC1=CNC1=O>>CC(=C=O)C=N,-34 ± 2
CC1=CNC1=O>>C#CC.N=C=O,30 ± 2
CC1=CNC1=O>>CC12CN1C2=O,83 ± 2
C=CC(O)(C#CC)C(N)=O>>C=C[C@]1(C#CC)O[C@]1(N)O,115 ± 3
C=CC(O)(C#CC)C(N)=O>>C=CC(O)=C=CC.N=C=O,56 ± 3
C=CC(O)(C#CC)C(N)=O>>CC#C/C(O)=C/C.N=C=O,37 ± 3
C=CC(O)(C#CC)C(N)=O>>C=C=C1[C@H](C)[C@@]1(O)C(N)=O,54 ± 3
C=CC(O)(C#CC)C(N)=O>>C=CC1(C(N)=O)O/C1=C/C,19 ± 3
O=C(O)[C@H]1C[C@@]1(F)S>>F.O=C(O)C1CC1=S,76 ± 2
O=C(O)[C@H]1C[C@@]1(F)S>>CC(C(=O)O)C(F)=S,-64 ± 2
C[C@]1(N)OCCC[C@@H]1[SiH3]>>CC(=N)C([SiH3])CCCO,47 ± 3
C[C@]1(N)OCCC[C@@H]1[SiH3]>>C=C(N)C([SiH3])CCCO,64 ± 3
C[C@]1(N)OCCC[C@@H]1[SiH3]>>CC1=C([SiH3])CCCO1.N,53 ± 3
C[C@]1(N)OCCC[C@@H]1[SiH3]>>C=C1OCCCC1[SiH3].N,88 ± 3
C[C@]1(N)OCCC[C@@H]1[SiH3]>>C=CC[C@H]([SiH3])[C@@](C)(N)O,55 ± 3
C[C@]1(N)OCCC[C@@H]1[SiH3]>>CC(=N)OCCCC[SiH3],22 ± 3
N[C@]1(Cl)C[C@](O)(CS)C1=S>>Cl.N=C1CC(O)(CS)C1=S,72 ± 3
N[C@]1(Cl)C[C@](O)(CS)C1=S>>N[C@]1(Cl)C[C@]2(O)CS[C@@]21S,4 ± 3
N[C@]1(Cl)C[C@](O)(CS)C1=S>>O[C@]1(CS)C[C@@]2(Cl)N[C@@]12S,88 ± 3
N[C@]1(Cl)C[C@](O)(CS)C1=S>>N[C@]1(Cl)C[C@]2(O)CSS[C@H]21,-2 ± 3
N[C@]1(Cl)C[C@](O)(CS)C1=S>>NC1(Cl)C=C(CS)C1=S.O,64 ± 3
N[C@]1(Cl)C[C@](O)(CS)C1=S>>CC(N)(Cl)C(=S)C(=O)CS,-41 ± 3
[O-]OCc1ccc(Cl)cc1>>OOCc1[c-]cc(Cl)cc1,51 ± 3
[O-]OCc1ccc(Cl)cc1>>ClC1=CC2OOCC2=C[CH-]1,67 ± 3
[O-]OCc1ccc(Cl)cc1>>[O-]C(O)c1ccc(Cl)cc1,-300 ± 3
[O-]OCc1ccc(Cl)cc1>>C=O.[O-]c1ccc(Cl)cc1,-289 ± 3
NC1([S+](F)C2=C[N-]C2=C=O)CO1>>OC1=C2[N-]C=C2[S+](F)C2(CO2)N1,-55 ± 4
NC1([S+](F)C2=C[N-]C2=C=O)CO1>>O=C1NC2(CO2)[S+](F)C2=C[N-]C12,-126 ± 4
CC(C#CC(=O)O)N=O>>C=CC#CC(=O)O.N=O,104 ± 3
CC(C#CC(=O)O)N=O>>CC(=C=C=C(O)O)N=O,81 ± 3
CC(C#CC(=O)O)N=O>>C/C(C#CC(=O)O)=N\O,-81 ± 3
CC(C#CC(=O)O)N=O>>CC(=C=C=C=O)N=O.O,124 ± 3
CC(C#CC(=O)O)N=O>>O=NC1CC1=C=C(O)O,168 ± 3